Computed reactions, easiest found (gas phase, electronic energies; relative to separate molecules)

Start: C/C=C/C=C=S.CCC(Cl)OC

| product | barrier (kJ/mol) | reaction energy (kJ/mol) |
|---|---|---|
| CC/C=C\C(=S)COC(Cl)CC | 229 ± 9 | -99 ± 4 |
| CC[C@@H](C=C=S)[C@@](Cl)(CC)OC | 379 ± 4 | -88 ± 4 |